Computed reactions and their energies (electronic energies, gas phase; relative to the pair in contact; products in contact; closed-shell steps only; ±2 kJ/mol)

N#CC(N)=O.[Br-]
1. Br.N#CC(=N)[O-]; reaction energy 132 kJ/mol  (hydrogen transfer between molecules)
2. C#N.N=C=O.[Br-]; reaction energy 53 kJ/mol  (loss of hydrogen cyanide)

---

N#CCCl.[Br-]
1. N#CCBr.[Cl-]; reaction energy 24 kJ/mol  (substitution at carbon)
2. N=C=CCl.[Br-]; reaction energy 99 kJ/mol  (hydrogen shift, carried by another molecule)
3. ClCBr.[C-]#N; reaction energy 178 kJ/mol  (substitution at carbon)

---

C#CCC#N.[Br-]
1. C=C=CC#N.[Br-]; reaction energy -9 kJ/mol  (hydrogen shift, carried by another molecule)
2. C#CC=C=N.[Br-]; reaction energy 68 kJ/mol  (hydrogen shift, carried by another molecule)
3. C#CCBr.[C-]#N; reaction energy 183 kJ/mol  (substitution at carbon)

---

CC(C)C#N.[Br-]
1. CC(C)Br.[C-]#N; reaction energy 175 kJ/mol  (substitution at carbon)
2. CBr.C[CH-]C#N; reaction energy 286 kJ/mol  (substitution at carbon)

---

CC(=O)OC#N.[Cl-]
1. CC(=O)Cl.N#C[O-]; reaction energy -30 kJ/mol  (substitution at carbon)
2. CC(=O)[O-].N#CCl; reaction energy 80 kJ/mol  (substitution at carbon)

---

N#CO.[Cl-]
1. N=C=O.[Cl-]; reaction energy -42 kJ/mol  (hydrogen shift, carried by another molecule)
2. OCl.[C-]#N; reaction energy 288 kJ/mol  (substitution at oxygen)

---

CC(=O)CC#N.[Cl-]
1. C/C(O)=C\C#N.[Cl-]; reaction energy -23 kJ/mol  (hydrogen shift, carried by another molecule)
2. CC(=O)C=C=N.[Cl-]; reaction energy 53 kJ/mol  (hydrogen shift, carried by another molecule)
3. CC(=O)CCl.[C-]#N; reaction energy 163 kJ/mol  (substitution at carbon)
4. C.N#C/C=C(\[O-])Cl; reaction energy 63 kJ/mol
5. C=C=O.CC#N.[Cl-]; reaction energy 96 kJ/mol  (loss of ketene)

---

N#CCC(=O)O.[Cl-]
1. O=C(O)CCl.[C-]#N; reaction energy 161 kJ/mol  (substitution at carbon)
2. Cl.N#C/C=C(\[O-])O; reaction energy 77 kJ/mol
3. N#CCCl.O=[C-]O; reaction energy 265 kJ/mol  (substitution at carbon)
4. C=C([O-])O.N#CCl; reaction energy 246 kJ/mol  (substitution at carbon)

---

C=CC#N.[Cl-]
1. C=CCl.[C-]#N; reaction energy 162 kJ/mol  (substitution at carbon)
2. C#C.Cl.[C-]#N; reaction energy 264 kJ/mol  (loss of hydrogen chloride)
3. [CH-]=CC(=N)Cl; reaction energy 279 kJ/mol  (addition)
4. C#C.C#N.[Cl-]; reaction energy 126 kJ/mol  (loss of acetylene)
5. C#CC#N.[Cl-].[H][H]; reaction energy 184 kJ/mol  (loss of hydrogen)

---

CS(=O)(=O)C#N.[Cl-]
1. CCl.N#CS(=O)[O-]; reaction energy 6 kJ/mol  (substitution at carbon)
2. CS(=O)[O-].N#CCl; reaction energy 55 kJ/mol  (substitution at carbon)
3. CC#N.O=S([O-])Cl; reaction energy -160 kJ/mol
4. CS(=O)C#N.[O-]Cl; reaction energy 280 kJ/mol  (substitution at oxygen)

---

CCC#N.[Cl-]
1. CCCl.[C-]#N; reaction energy 154 kJ/mol  (substitution at carbon)
2. C#N.C=C.[Cl-]; reaction energy 97 kJ/mol  (loss of ethylene)
3. CCl.[CH2-]C#N; reaction energy 235 kJ/mol  (substitution at carbon)

---

CC#CC#N.[Cl-]
1. CCl.[C-]#CC#N; reaction energy 161 kJ/mol  (substitution at carbon)
2. N#CCl.[C-]#CC; reaction energy 284 kJ/mol  (substitution at carbon)